Computed reactant, transition state and product (gas phase, electronic energies; ±0.018 eV)

[BH3-]CC=[OH+] → BCCO ([1,3] hydrogen shift)

Reactant (Å):
C -0.727 0.685 0.336
C -0.295 -0.505 0.839
O 0.847 -0.715 1.488
H -1.750 0.751 0.008
H -0.215 1.603 0.573
H -0.898 -1.398 0.780
H 1.398 0.073 1.432
B 0.252 0.006 -1.148
H 1.336 0.471 -0.926
H -0.432 0.514 -1.988
H 0.249 -1.195 -1.214

Transition state (Å), 0.06 eV above it:
C -0.638 0.760 0.285
C -0.267 -0.537 0.650
O 0.789 -0.823 1.434
H -1.677 0.939 0.066
H -0.092 1.584 0.721
H -0.961 -1.359 0.589
H 1.338 -0.037 1.517
B 0.184 0.109 -1.089
H 1.264 0.621 -1.116
H -0.575 0.119 -2.009
H 0.399 -1.087 -0.871

Product (Å), at -0.72 eV:
C -0.713 0.316 -0.079
C -0.165 -0.835 0.751
O 1.046 -0.495 1.405
H -1.677 0.050 -0.527
H -0.951 1.160 0.585
H -0.857 -1.108 1.546
H 1.698 -0.300 0.729
B 0.223 0.909 -1.168
H 1.369 0.578 -1.267
H -0.185 1.735 -1.921
H -0.024 -1.719 0.121

Changing bonds at start, saddle and product (Å; atoms numbered as listed): B8–H11 1.20, 1.23, 2.94; C2–H11 2.23, 1.75, 1.09


COBC(=O)F → COBF.[C-]#[O+] (loss of carbon monoxide)

Reactant (Å):
C -0.293 1.770 0.003
O -0.134 0.437 0.484
B 0.123 -0.574 -0.340
C 0.244 -2.018 0.324
O -0.616 -2.796 0.559
F 1.544 -2.341 0.599
H -1.262 2.134 0.331
H -0.231 1.799 -1.084
H 0.491 2.383 0.436
H 0.242 -0.442 -1.517

Transition state (Å), 0.49 eV above it:
C -0.218 1.688 -0.318
O 0.107 0.324 -0.570
B -0.330 -0.635 0.260
C 0.173 -2.091 -0.027
O 0.390 -3.159 -0.376
F 1.040 -1.457 1.223
H 0.689 2.219 -0.044
H -0.625 2.115 -1.229
H -0.947 1.773 0.486
H -1.199 -0.498 1.056

Product (Å), at -1.39 eV:
C -0.364 1.585 -0.445
O 0.577 0.697 0.139
B 0.222 -0.110 1.146
C -0.167 -2.675 -0.744
O 0.327 -3.629 -1.084
F 1.150 -0.915 1.639
H 0.022 2.597 -0.368
H -0.484 1.325 -1.494
H -1.330 1.525 0.055
H -0.871 -0.119 1.619

Changing bonds at start, saddle and product (Å; atoms numbered as listed): B3–C4 1.59, 1.57, 3.21; C4–F6 1.37, 1.65, 3.24; B3–F6 2.45, 1.87, 1.32


CNC(C)NN1NO1 → CNC(C)N/N=[NH+]/[O-] (ring opening)

Reactant (Å):
C -0.646 -1.845 0.153
N -1.414 -0.692 -0.306
C -0.646 0.474 -0.706
C 0.564 0.222 -1.591
N -0.263 1.220 0.495
N 1.015 1.209 0.872
N 1.075 1.504 2.248
O 1.308 0.094 2.041
H -1.342 -2.604 0.504
H -0.021 -1.546 0.991
H -0.008 -2.290 -0.616
H -2.033 -0.954 -1.061
H -1.345 1.114 -1.245
H 1.042 1.162 -1.862
H 0.234 -0.280 -2.499
H 1.304 -0.397 -1.091
H -0.922 1.141 1.263
H 2.007 1.898 2.381

Transition state (Å), 0.27 eV above it:
C -0.698 -1.797 0.104
N -1.444 -0.629 -0.362
C -0.633 0.507 -0.748
C 0.542 0.239 -1.672
N -0.175 1.118 0.501
N 1.061 1.071 0.872
N 1.111 1.166 2.316
O 1.686 -0.007 2.552
H -1.405 -2.523 0.496
H -0.034 -1.500 0.916
H -0.097 -2.277 -0.673
H -2.071 -0.871 -1.115
H -1.306 1.225 -1.217
H 1.059 1.166 -1.916
H 0.162 -0.204 -2.591
H 1.260 -0.435 -1.216
H -0.873 1.245 1.230
H 1.762 1.939 2.492

Product (Å), at -1.61 eV:
C -0.887 -1.908 -0.173
N -1.526 -0.603 -0.309
C -0.655 0.553 -0.459
C 0.573 0.360 -1.336
N -0.255 1.114 0.846
N 0.709 0.273 1.498
N 1.710 1.021 1.748
O 2.756 0.675 2.297
H -1.662 -2.657 -0.028
H -0.247 -1.908 0.705
H -0.284 -2.201 -1.039
H -2.181 -0.623 -1.079
H -1.276 1.337 -0.895
H 1.116 1.299 -1.430
H 0.270 0.035 -2.329
H 1.247 -0.386 -0.920
H -1.083 1.049 1.429
H 1.586 2.002 1.445

Changing bonds at start, saddle and product (Å; atoms numbered as listed): N6–O8 1.64, 2.09, 2.23